Computed reactions and their energies (electronic energies, gas phase; ±0.8 kcal/mol)

reactant: CC(C)([OH2+:1])[c:2]1ccc(Cl)cc1
product: CC(C)([OH:1])[CH:2]1C=C[C+](Cl)C=C1
bonds: broken O1–H3; formed C2–H3
reaction energy: +11.1 kcal/mol